Lowest calculated barriers found (gas phase, no zero-point energy; relative to separate molecules; products apart, ions in contact; closed-shell steps only)

Reactions of CC(C)(C)[SH+]CO

| product | reaction energy (kcal/mol) | barrier (kcal/mol) |
|---|---|---|
| CC(C)C[SH+]CO | 4 ± 1 | 41 ± 1 |
| C.CC(C)=[S+]CO | 11 ± 1 | 58 ± 1 |
| CC(C)(C)/[S+]=C/O.[H][H] | 19 ± 1 | 68 ± 1 |

Reactions of C[C@@H]1[Si@H](C)C1(C)C

| product | reaction energy (kcal/mol) | barrier (kcal/mol) |
|---|---|---|
| C=C(C)[SiH](C)CC | -18 ± 1 | 58 ± 2 |
| C=[SiH]C(C)(C)CC | 12 ± 1 | 73 ± 2 |
| CC(C)=C[SiH](C)C | -24 ± 1 | 93 ± 1 |

Reactions of CC1(C#CN)CCCC1

| product | reaction energy (kcal/mol) | barrier (kcal/mol) |
|---|---|---|
| CC1(C2=[C-][NH2+]2)CCCC1 | 45 ± 1 | 66 ± 1 |
| C[C@@]12CCC[C@@H]1[C@@H]2[C]N | 23 ± 1 | 72 ± 1 |
| CC1(C=C=N)CCCC1 | -12 ± 1 | 74 ± 1 |
| CCCCC(C)=C=C=N | 13 ± 1 | 82 ± 2 |
| C#CN.CC1=CCCC1 | 23 ± 1 | 97 ± 1 |
| C#CN.C=C1CCCC1 | 26 ± 1 | 99 ± 1 |

Reactions of C=C(/C=C1\CS1)C(=S)ON

| product | reaction energy (kcal/mol) | barrier (kcal/mol) |
|---|---|---|
| NOC(=S)C1=CC(=S)CC1 | -33 ± 1 | 30 ± 1 |
| C=C1C=C(C[S-])[S+]=C1ON | 10 ± 1 | 39 ± 2 |
| CC(=C=S)/C=C1\CS1.N=O | 39 ± 1 | 64 ± 1 |

Reactions of COCBS.COSC(C)F

| product | reaction energy (kcal/mol) | barrier (kcal/mol) |
|---|---|---|
| CC(F)S.COCB(S)OC | -53 ± 1 | 36 ± 1 |
| COC.COSC(C)(F)BS | 0 ± 1 | 56 ± 1 |
| CO.COCB(S)SC(C)F | -39 ± 1 | 59 ± 1 |

Reactions of NOC(O)C1CC1

| product | reaction energy (kcal/mol) | barrier (kcal/mol) |
|---|---|---|
| NO.O=CC1CC1 | 13 ± 1 | 48 ± 1 |
| NO.OC=C1CC1 | 34 ± 1 | 75 ± 1 |
| CC[C@@H]1O[C@H]1ON | 7 ± 1 | 75 ± 1 |
| NO/C=C/CCO | 2 ± 1 | 86 ± 1 |

Reactions of N[C@@H](O)[C@@H]1OCCO[C@H]1Cl

| product | reaction energy (kcal/mol) | barrier (kcal/mol) |
|---|---|---|
| Cl.NC(O)C1=COCCO1 | 17 ± 1 | 44 ± 1 |
| N.O=C[C@@H]1OCCO[C@H]1Cl | 15 ± 1 | 47 ± 1 |
| N=C[C@@H]1OCCO[C@H]1Cl.O | 17 ± 1 | 63 ± 1 |
| N/C=C1/OCCOC1Cl.O | 18 ± 1 | 67 ± 1 |
| ClC1COCCO1.NC=O | 7 ± 1 | 78 ± 1 |
| C=CO[C@@H](Cl)[C@@H](O)[C@@H](N)O | 12 ± 1 | 90 ± 1 |

Reactions of CCN(C)P(C)C

| product | reaction energy (kcal/mol) | barrier (kcal/mol) |
|---|---|---|
| C=C.CNP(C)C | 20 ± 1 | 73 ± 1 |
| C.C=[N+](CC)[P-]C | 36 ± 1 | 78 ± 2 |
| C.C=[N+]([CH2-])P(C)C | 50 ± 1 | 86 ± 1 |